Calculated barriers (gas phase, electronic energies; relative to separate molecules)

C#N.FC(F)(F)CS
→ N=CSCC(F)(F)F: barrier 54 ± 1 kcal/mol
→ [CH]NSCC(F)(F)F: barrier 61 ± 1 kcal/mol
→ FC(F)(F)C/N=C\S: barrier 85 ± 2 kcal/mol
→ N=CC(S)C(F)(F)F: barrier 94 ± 1 kcal/mol

---

F.OCS
→ C=S.F.O: barrier 22 ± 1 kcal/mol